Isomers, calculated energies in kcal/mol (gas phase, no zero-point energy; best shapes found; machine-learned potential, ±0.6 kcal/mol)

isomer,energy
CCCC(=O)OCN,0.0
CC/C=C(\O)OCN,27.1
CC/C=C(/O)OCN,29.8

---

isomer,energy
O=C1[C@@H](F)CC[C@@H]1S,0.0
O=C1[C@H](F)CC[C@@H]1S,0.2
C=CC(S)C(=O)CF,19.9
C[C@@H]1S[C@H]1/C(O)=C\F,20.7
C=C[C@@H]1S[C@@]1(O)CF,23.2
C=CC(S)/C(O)=C\F,30.5
O[C@]12[C@H](F)C[C@H]1[C@@H]2S,40.2